Isomers, calculated energies in kJ/mol (gas phase, electronic energies; best shapes found)

| isomer | energy |
|---|---|
| C=C1SSCCC1(C)Cl | 0 |
| CC1=C(CCl)SSCC1 | 3 ± 3 |
| C=C(CCS)C(=S)CCl | 88 ± 3 |
| CC(CC=S)C(=S)CCl | 93 ± 3 |

| isomer | energy |
|---|---|
| NCC1=CC=CCC1=O | 0 |
| NCC1C=CC=CC1=O | 8 ± 3 |
| O=C1[C@H]2C=CC[C@@H]1NC2 | 19 ± 3 |

| isomer | energy |
|---|---|
| CO[C@H]1CCC[C@@H]1C | 0 |
| C=C(C)C(CC)OC | 54 ± 1 |
| COC1CCC1(C)C | 66 ± 1 |
| CO[C@H]1[C@@H](C)C1(C)C | 89 ± 1 |

| isomer | energy |
|---|---|
| CC(=O)NC1C=C(C)C1=O | 0 |
| CC1=C/C(=N\C(C)O)C1=O | 94 ± 3 |
| C=CN(O)C1C=C(C)C1=O | 268 ± 3 |
| CC(=C=O)/C=C/N1OC1C | 284 ± 3 |
| CC1=C[C@H](N2O[C@H]2C)C1=O | 288 ± 3 |